[1,5] shift of a group: 6 computed examples (electronic energies, gas phase; closed-shell steps only)

barrier in kJ/mol
- CC/N=C(\C#CP)C(C)O → C=NC(=C=C(C)P)C(C)O: 323 ± 3
- C=C[SiH]1C=C(O)C=C1Cl → C=CC1[SiH]=C(Cl)C=C1O: 225 ± 3
- c1ncc(C2CCC2)s1 → C1=NC2CCCC=C1S2: 356 ± 9
- COCc1cncs1 → C=C1C=NC(OC)S1: 388 ± 2
- COCC1C=CO/C1=[NH+]\C(C)=O → COCO/C(C)=[NH+]\c1ccco1: 128 ± 4
- c1ncc(C2CO2)s1 → C1=NC2OCC=C1S2: 357 ± 2